Loss of isocyanic acid: 6 computed examples (electronic energies, gas phase; products apart; closed-shell steps only; from a machine-learned potential, ±0.6 kcal/mol)

reaction energy in kcal/mol
- C=NC(C)(O)N=C=O → C=NC(C)=O.N=C=O: 5.0
- C#CC1(OC#N)CC1 → C#CC1=CC1.N=C=O: 11.8
- C[BH-](C)[S+](C)C(=O)CC(N)=O → C=C(O)[S+](C)[BH-](C)C.N=C=O: 28.7
- CC(=N)C(Br)C(N)=O → C/C(N)=C/Br.N=C=O: 15.8
- N#CO[C@@]12CC[C@@H](CO1)N2 → C1CC2COC1=N2.N=C=O: 62.4
- C=CNCCC(N)=O → C=CNCC.N=C=O: 17.4